Calculated relative energies of isomers, kcal/mol (gas phase, electronic energies; best shapes found; from a machine-learned potential)

C=C/C(O)=C/CC < CC/C=C/C1CO1 < CCC=C=CCO < CC/C=C1\CC1O < CCC(O)C1=CC1
0.0, 18.3 ± 0.3, 19.4 ± 0.3, 26.2 ± 0.3, 37.6 ± 0.3

CO[C@@H]1NC[C@@H](C)O1 < CO[C@@]1(O)NC[C@H]1C < C=CCNC(O)OC
0.0, 9.1 ± 0.6, 13.2 ± 0.6

CC(=O)C=C=CCOc1ccccc1 < OCC=C=C=CCOc1ccccc1 < C(=CCOc1ccccc1)=CC1CO1
0.0, 28.0 ± 0.6, 31.1 ± 0.6

CN(S)C=O < CO/C=N/S < CN1SC1O < C/N=C/OS
0.0, 16.4 ± 0.3, 22.1 ± 0.3, 23.1 ± 0.3

C/C(=N\C(N)=O)N(C=O)CCl < C=C(NC(N)=O)N(C=O)CCl < NC1N=C(N(C=O)CCl)CO1 < NC/C(=N\C=O)N(C=O)CCl < C/C(=N/OC=N)N(C=O)CCl < C=C(N(O)C=N)N(C=O)CCl < C=C(N(C=O)CCl)N1OC1N
0.0, 6.2 ± 0.8, 21.5 ± 0.8, 24.6 ± 0.8, 61.0 ± 0.8, 69.4 ± 0.8, 81.0 ± 0.8

N#CC1=CC(F)SC1=O < N#C[C@@]12C(=S)O[C@@H]1[C@@H]2F < N#CC1=C2O[C@@H]1[C@@H](F)S2
0.0, 52.8 ± 0.7, 104.5 ± 0.7